Easiest reactions found, calculated (electronic energies, gas phase; products apart; from a machine-learned potential)

reaction, barrier, reaction energy (eV)
CC1(C)N=C1S -> CC(C)=N[C]S | 1.69 ± 0.02 | 0.32 ± 0.02
CC1(C)N=C1S -> CC(C)(S)C#N | 1.88 ± 0.09 | -1.41 ± 0.02
CC1(C)N=C1S -> CC(C)=C=NS | 1.94 ± 0.09 | 0.09 ± 0.02
CC1(C)N=C1S -> CC(C)N=C=S | 2.16 ± 0.02 | -1.56 ± 0.02
CC1(C)N=C1S -> CC1(C)NC1=S | 2.21 ± 0.02 | -0.18 ± 0.02
CC1(C)N=C1S -> CC(C)C1=NS1 | 2.38 ± 0.09 | -0.03 ± 0.02
CC1(C)N=C1S -> C.CC1=NC1=S | 3.58 ± 0.02 | 0.71 ± 0.02